Substituent effects on [R]C(=O)CCC(=O)Cl, calculated (gas phase, no zero-point energy; closed-shell steps only; lowest routes found; ±2 kJ/mol)

R = formyl: O=CC(=O)CCC(=O)Cl → O=CC1=CCC(O)(Cl)O1

barrier, reaction energy (kJ/mol)
R = formyl, 222, 39
R = difluoromethyl, 223, 47
R = H, 228, 47
R = methyl, 230, 52
R = isopropenyl, 234, 48
R = hydroxy, 261, 144